[R]C=CCCl with borohydride (loss of chloride): computed barriers for 11 substituents R (gas phase, electronic energies; relative to the pair in contact; lowest routes found; machine-learned potential, ±0.5 kcal/mol)

R = trimethylsilyl: C[Si](C)(C)/C=C/CCl.[BH4-] → B.C/C=C/[Si](C)(C)C.[Cl-]

barrier, kcal/mol
ClC/C=C/c1ccccc1.[BH4-] → B.C/C=C/c1ccccc1.[Cl-]: 18
ClC/C=C/CCl.[BH4-] → B.C/C=C/CCl.[Cl-]: 16
N#C/C=C/CCl.[BH4-] → B.C/C=C/C#N.[Cl-]: 17
C/C=C/CCl.[BH4-] → B.C/C=C/C.[Cl-]: 22
ClC/C=C/C1CC1.[BH4-] → B.C/C=C/C1CC1.[Cl-]: 17
COC/C=C/CCl.[BH4-] → B.C/C=C/COC.[Cl-]: 16
O=C/C=C/CCl.[BH4-] → B.C/C=C/C=O.[Cl-]: 17
ClC/C=C/Br.[BH4-] → B.C/C=C/Br.[Cl-]: 18
CC(C)/C=C/CCl.[BH4-] → B.C/C=C/C(C)C.[Cl-]: 21
C[Si](C)(C)/C=C/CCl.[BH4-] → B.C/C=C/[Si](C)(C)C.[Cl-]: 17
C=CCCl.[BH4-] → B.C=CC.[Cl-]: 18